Easiest reactions found, calculated (electronic energies, gas phase; relative to separate molecules; products apart, ions in contact; closed-shell steps only)

{
 "reactant": "C[C@H]1CO[C@H](F)[C@@H]1Cl",
 "reactions_kcal_mol": [
  {
   "product": "C[C@H]1CO[C][C@@H]1Cl.F",
   "barrier": 64,
   "reaction_energy": 60,
   "error": 1,
   "type": "loss of hydrogen fluoride"
  },
  {
   "product": "CC1=CC(F)OC1.Cl",
   "barrier": 67,
   "reaction_energy": 15,
   "error": 1,
   "type": "loss of hydrogen chloride"
  },
  {
   "product": "C=C(C)[C@@H](Cl)[C@H](O)F",
   "barrier": 87,
   "reaction_energy": 7,
   "error": 1
  },
  {
   "product": "CC(CO)/C(Cl)=C\\F",
   "barrier": 89,
   "reaction_energy": 19,
   "error": 1
  },
  {
   "product": "CC(C)C(Cl)C(=O)F",
   "barrier": 91,
   "reaction_energy": -10,
   "error": 2
  }
 ]
}

* * *

{
 "reactant": "C=C1CNCC1P",
 "reactions_kcal_mol": [
  {
   "product": "C[C@]12CNC[C@H]1P2",
   "barrier": 60,
   "reaction_energy": -3,
   "error": 1
  },
  {
   "product": "C=NC/C(C)=C\\P",
   "barrier": 69,
   "reaction_energy": 10,
   "error": 1
  },
  {
   "product": "C=NC/C(C)=C/P",
   "barrier": 70,
   "reaction_energy": 10,
   "error": 1
  },
  {
   "product": "C=C(C)C(P)C=N",
   "barrier": 77,
   "reaction_energy": 3,
   "error": 2
  },
  {
   "product": "C[C@]12CN1C[C@H]2P",
   "barrier": 90,
   "reaction_energy": 25,
   "error": 1
  }
 ]
}

* * *

{
 "reactant": "COC(Cl)(CS)C(=S)/C=N\\O",
 "reactions_kcal_mol": [
  {
   "product": "COC(Cl)(CS)/C(S)=C/N=O",
   "barrier": 13,
   "reaction_energy": 11,
   "error": 1,
   "type": "[1,5] hydrogen shift"
  }
 ]
}

* * *

{
 "reactant": "C/C=C1\\CN1N.CC(=O)/C=N/N",
 "reactions_kcal_mol": [
  {
   "product": "C=C(/C=N/N)OC1(CC)CN1N",
   "barrier": 41,
   "reaction_energy": -13,
   "error": 1,
   "type": "addition"
  },
  {
   "product": "CC(=O)CN(N)C(C)C1=CN1N",
   "barrier": 48,
   "reaction_energy": 15,
   "error": 1,
   "type": "addition"
  }
 ]
}

* * *

{
 "reactant": "O=N[C@]1(S)C[C@@H]1F",
 "reactions_kcal_mol": [
  {
   "product": "FC1CON=C1S",
   "barrier": 30,
   "reaction_energy": -34,
   "error": 2,
   "type": "[1,3] shift of a group"
  },
  {
   "product": "O=[NH+][C@]1([S-])C[C@@H]1F",
   "barrier": 32,
   "reaction_energy": 20,
   "error": 1,
   "type": "[1,3] hydrogen shift"
  },
  {
   "product": "[O-]/[NH+]=C(S)/C=C/F",
   "barrier": 56,
   "reaction_energy": -21,
   "error": 1
  },
  {
   "product": "CC(F)C(=S)N=O",
   "barrier": 66,
   "reaction_energy": -9,
   "error": 2
  }
 ]
}

* * *

{
 "reactant": "C=C(S)C1=CO1.C=C1SSC1F",
 "reactions_kcal_mol": [
  {
   "product": "C=C(S)[C@]12C[C@@]3(SS[C@@H]3F)[C@H]1O2",
   "barrier": 8,
   "reaction_energy": -68,
   "error": 1,
   "type": "[2+2] cycloaddition"
  }
 ]
}

* * *

{
 "reactant": "C1NSNCS1.CCC1(Br)CO1",
 "reactions_kcal_mol": [
  {
   "product": "CCC(=O)C[S+]1CNSNC1.[Br-]",
   "barrier": 54,
   "reaction_energy": -1,
   "error": 1
  }
 ]
}

* * *

{
 "reactant": "NOC(=O)NS.O=c1oc(=O)c(=O)os1",
 "reactions_kcal_mol": [
  {
   "product": "NO/C(=N\\S)OC1(O)OSC(=O)OC1=O",
   "barrier": 19,
   "reaction_energy": 8,
   "error": 1,
   "type": "addition"
  },
  {
   "product": "NOC(=O)NSOC1=C(O)OC(=O)SO1",
   "barrier": 29,
   "reaction_energy": 15,
   "error": 2,
   "type": "addition"
  }
 ]
}